Calculated relative energies of isomers, kJ/mol (electronic energies, gas phase; best shapes found; from a machine-learned potential)

isomer,energy
COP(=O)(OC)OCC(=O)CSC,0
COP(=O)(OC)O/C=C(\O)CSC,30 ± 4
COP(=O)(OC)O/C=C(/O)CSC,55 ± 4
COP12(OC)OCC(SC)(CO1)O2,105 ± 4

isomer,energy
C=C(C)OB(O)O,0
CC(=O)CB(O)O,35 ± 2
C/C(O)=C/B(O)O,60 ± 2
C=C(O)CB(O)O,103 ± 2
CC1(O)CB(O)O1,126 ± 2

isomer,energy
O=C1CC(O)(CCO)OO1,0
O=C(/C=C(\O)CCO)OO,22 ± 2
O=C(CCO)CC(=O)OO,28 ± 2
O=C(C/C(O)=C/CO)OO,64 ± 2
O=C(CC1(O)CCO1)OO,74 ± 2
OC/C=C1/CC(O)(OO)O1,168 ± 2

isomer,energy
CS(=O)(=O)CC(=O)CC1CCC1,0
CS(=O)(=O)/C=C(\O)CC1CCC1,15 ± 4
CS(=O)(O)=CC(=O)CC1CCC1,150 ± 4
C=S(=O)(O)CC(=O)CC1CCC1,192 ± 4
CS1(=O)(O)CC(=O)CC12CCC2,215 ± 4
C=S1(=O)CC(O)(CC2CCC2)O1,228 ± 4

isomer,energy
CCCCC(C)=N,0
C=C(CC)C(C)N,32 ± 2
CC[C@@H]1C[C@]1(C)N,54 ± 2
CC[C@@H]1[CH-][C@]1(C)[NH3+],352 ± 2

isomer,energy
CC1=CBC1=O,0
C=BC(C)=C=O,10 ± 2
CC12CB1C2=O,118 ± 2